Calculated reactions, lowest barriers found (electronic energies, gas phase; reactants and products apart; closed-shell steps only)

OC1=C(Cl)SC1
→ C=C(O)C(=S)Cl: activation energy 27.8 ± 0.4 kcal/mol, reaction energy -10.0 ± 0.4 kcal/mol
→ OC1[CH-][S+]=C1Cl: activation energy 66.2 ± 0.4 kcal/mol, reaction energy 45.4 ± 0.4 kcal/mol
→ CSC(Cl)=C=O: activation energy 85.0 ± 0.4 kcal/mol, reaction energy -1.1 ± 0.4 kcal/mol
→ OC1=C(SCl)C1: activation energy 87.2 ± 0.5 kcal/mol, reaction energy 35.4 ± 0.4 kcal/mol

---

CC#CSOC.ClC#CC1NS1
→ C=C=C(SOC)/C(=C/Cl)C1NS1: activation energy 36.1 ± 0.9 kcal/mol, reaction energy -46.5 ± 0.8 kcal/mol

---

C=NC(=C)CN.CC(=O)N=S
→ C=NC(C)(CN)OC(=C)N=S: activation energy 42.9 ± 2.1 kcal/mol, reaction energy -6.9 ± 2.1 kcal/mol

---

CCC1C(=O)CCC1(C)C
→ C=C.CC1(C)C=C(O)CC1: activation energy 65.2 ± 0.4 kcal/mol, reaction energy 38.3 ± 0.4 kcal/mol
→ C=C(C)CC/C(O)=C/CC: activation energy 71.3 ± 0.4 kcal/mol, reaction energy 29.3 ± 0.4 kcal/mol
→ CCC1C(O)=CCC1(C)C: activation energy 74.2 ± 0.4 kcal/mol, reaction energy 13.1 ± 0.4 kcal/mol